Computed barriers and reaction energies (gas phase, no zero-point energy; products apart; closed-shell steps only; from a machine-learned potential)

C[CH:1](C)[C:2](C)(C)[N:3](O)CS>>C[C:1](C)=[C:2](C)C.O[NH:3]CS
broken C1–H4, C2–N3; formed N3–H4
barrier 71 ± 1 kcal/mol   ΔE +18 ± 1 kcal/mol

CC(C)C(C)(C)[N:1]([OH:2])[CH2:3]S>>CC(C)C(C)(C)[NH:1][CH:3](S)[OH:2]
broken N1–O2, C3–H4; formed N1–H4, O2–C3
barrier 84 ± 1 kcal/mol   ΔE -35 ± 1 kcal/mol

CC(C)[C:1](C)(C)[N:2](CS)[OH:3]>>CC(C)[CH:1](C)C.SC[N:2]=[O:3]
broken C1–N2, O3–H4; formed C1–H4
barrier 100 ± 1 kcal/mol   ΔE +23 ± 1 kcal/mol

---

CN1C[S:1][O:2]C1=C=O>>CN(C[S-:1])C(C#[O+])=[O:2]
broken S1–O2
barrier 10 ± 1 kcal/mol   ΔE +2 ± 2 kcal/mol